Calculated reactions (electronic energies, gas phase; closed-shell steps only)

**CO/C(C)=N/CO**
* C=O.COC(C)=N, barrier 192 ± 2 kJ/mol  (loss of formaldehyde)
* C=NC(=C)OC.O, barrier 240 ± 2 kJ/mol  (loss of water)
* C=NC(C)(O)OC, barrier 264 ± 2 kJ/mol  ([1,3] shift of a group)
* CO/C(C)=N/C=O.[H][H], barrier 371 ± 2 kJ/mol  (loss of hydrogen)

---

**C#CC/N=C(/CC1CC1)OC**
* C#CCN/C(=C/C1CC1)OC, barrier 264 ± 3 kJ/mol  ([1,3] hydrogen shift)
* C.C#C/C=N/C(=O)CC1CC1, barrier 282 ± 3 kJ/mol  (loss of methane)
* C#CC/N=C(/C=C/CC)OC, barrier 323 ± 9 kJ/mol
* C#CC[N+]#CCC1CC1.C[O-], barrier 348 ± 3 kJ/mol  (dissociation)

---

**CCC1=CNCCCC1C**
* C=CC[C@@H](C)[C@@H](C=N)CC, barrier 259 ± 3 kJ/mol
* C=CC[C@@H](C)[C@H](C=N)CC, barrier 266 ± 3 kJ/mol

---

**CO/C(C)=N\CB(O)O**
* C.CC(=O)/N=C/B(O)O, barrier 271 ± 3 kJ/mol  (loss of methane)
* C/C=N/CB(O)O.C=O, barrier 346 ± 3 kJ/mol  (loss of formaldehyde)

---

**CO/C(CS(C)(=O)=O)=N/COC(F)(F)F**
* C=S(=O)(O)C/C(=N\COC(F)(F)F)OC, barrier 275 ± 4 kJ/mol  ([1,3] hydrogen shift)

---

**CC1=C(P)CC(F)(Cl)C1**
* CC1=C(P)CC(F)=C1.Cl, barrier 233 ± 3 kJ/mol  (loss of hydrogen chloride)
* CC1=C(P)C=C(F)C1.Cl, barrier 235 ± 3 kJ/mol  (loss of hydrogen chloride)
* CC1=C(P)CC(Cl)=C1.F, barrier 264 ± 3 kJ/mol  (loss of hydrogen fluoride)
* CC1=C(P)C=C(Cl)C1.F, barrier 265 ± 3 kJ/mol  (loss of hydrogen fluoride)
* CC1=C(P)C[C@@H](F)[C@H]1Cl, barrier 310 ± 3 kJ/mol
* CC1=C(P)[C@@H](Cl)[C@@H](F)C1, barrier 311 ± 3 kJ/mol

---

**C=C=C(OC(=N)O)C(C)(C)O**
* CC(C)(O)C#CCNC(=O)O, barrier 131 ± 3 kJ/mol  ([3,3] sigmatropic shift)
* C=C=C(OC(N)=O)C(C)(C)O, barrier 155 ± 3 kJ/mol  ([1,3] hydrogen shift)
* C=C=C(O)C(C)(C)O.N=C=O, barrier 199 ± 3 kJ/mol  (loss of isocyanic acid)
* Cc1oc(=N)oc1C(C)(C)O, barrier 216 ± 3 kJ/mol
* CC#COC(=N)O.CC(C)=O, barrier 223 ± 3 kJ/mol  (loss of acetone)
* C=C=C(OC(=N)O)C(=C)C.O, barrier 320 ± 3 kJ/mol  (loss of water)
* CC1=C(OC(=N)O)C(C)(C)O1, barrier 331 ± 3 kJ/mol

---

**CC1=C(OC(F)=S)OC1**
* C=C(C)C(=O)OC(F)=S, barrier 104 ± 3 kJ/mol  (ring opening)
* CC1=C([O-])OC1.FC#[S+], barrier 228 ± 9 kJ/mol  (dissociation)
* C=C1CO[C@@]12O[C@]2(F)S, barrier 250 ± 3 kJ/mol
* CC1=C(F)OC1.O=C=S, barrier 276 ± 3 kJ/mol

---

**COP(C=S)C(=O)F**
* COP(F)(=C=O)C=S, barrier 138 ± 2 kJ/mol  ([1,2] shift of a group)
* CO/P=C(\F)OC=S, barrier 260 ± 2 kJ/mol  ([1,3] shift of a group)
* F.O=C1COP1C=S, barrier 302 ± 2 kJ/mol  (loss of hydrogen fluoride)

---

**COC(=O)C/N=C(/CC1CC1)OC**
* C.COC(=O)/C=N\C(=O)CC1CC1, barrier 294 ± 4 kJ/mol  (loss of methane)
* C=CCC/C(=N/CC(=O)OC)OC, barrier 309 ± 9 kJ/mol
* CC/C=C/C(=N/CC(=O)OC)OC, barrier 332 ± 9 kJ/mol
* C=O.COC(=O)C/N=C/CC1CC1, barrier 364 ± 4 kJ/mol  (loss of formaldehyde)
* C.C=C1CC1.COC(=O)CN=C=O, barrier 368 ± 4 kJ/mol

---

**[C]1N=CC=CO1**
* [C-]#[N+]/C=C\C=O, barrier 3 ± 2 kJ/mol  (ring opening)
* O=C1C=CC=N1, barrier 155 ± 2 kJ/mol  ([1,2] shift of a group)
* N#C/C=C\C=O, barrier 187 ± 2 kJ/mol

---

**N#CCSC1CNOC1**
* C=C=N.S=C1CNOC1, barrier 232 ± 3 kJ/mol
* N#C[C@@H]1OC[C@@H](CN)S1, barrier 263 ± 9 kJ/mol
* C1=CNOC1.N#CCS, barrier 303 ± 9 kJ/mol
* [C]1CSC2(CNOC2)N1, barrier 326 ± 3 kJ/mol